Computed reactions and their energies (electronic energies, gas phase; reactants and products apart; closed-shell steps only; machine-learned potential)

reaction, reaction energy (kcal/mol)
C/N=C1/C=CO1.CB(C)/C=C/O -> C/N=C1\OC[C@@H]1[C@H](C=O)B(C)C | -36.5 ± 0.8
SCCCCN(S)CS -> [S-]C[NH+](S)CCCCS | 26.8 ± 0.6
SCCCCN(S)CS -> C=CCCN(S)CS.S | 25.4 ± 0.6
SCCCCN(S)CS -> C=CCCS.SCNS | 22.3 ± 0.6
SCCCCN(S)CS -> C=S.CCCN(S)CS | 28.1 ± 0.6
C/C=C\OBr.CN=C=NS -> CCC(OBr)/C(N=S)=N/C | -8.4 ± 2.1
C[C@@H]1ON[C@H](N)C=C1Cl -> CC1ON=CC=C1Cl.N | 6.8 ± 0.6
C[C@@H]1ON[C@H](N)C=C1Cl -> C/C=C(\Cl)CC(N)N=O | 14.6 ± 0.6
C[C@@H]1ON[C@H](N)C=C1Cl -> CC(=O)/C(Cl)=C\C(N)N | -32.3 ± 0.6
C[C@@H]1ON[C@H](N)C=C1Cl -> CC(ON)/C(Cl)=C\C=N | 13.3 ± 0.6
C[C@@H]1ON[C@H](N)C=C1Cl -> C=C(Cl)C(C)O/N=C\N | 0.1 ± 0.6
C[C@@H]1ON[C@H](N)C=C1Cl -> C[C@@H]1ON[C@@H]2N[C@@H]2[C@H]1Cl | 14.5 ± 0.6
CC(=O)SCC=[NH2+] -> CC(=O)[NH2+]C1CS1 | 25.1 ± 0.5
CC(=O)SCC=[NH2+] -> CC1=[S+]C(N)CO1 | 9.1 ± 0.5
CC(=O)SCC=[NH2+] -> CSC(=O)CC=[NH2+] | 1.1 ± 0.5
CC1C#[N+]C=C1[O-] -> CC=C=NC=C=O | -26.4 ± 2.1
CC1C#[N+]C=C1[O-] -> O=C1C=N[C@@H]2C[C@H]12 | -52.3 ± 2.1
CC1C#[N+]C=C1[O-] -> CC1=CC(=O)C=N1 | -60.0 ± 2.1